[1,3] hydrogen shift, calculated (electronic energies, gas phase; closed-shell steps only; from a machine-learned potential, ±0.6 kcal/mol)

reaction energy in kcal/mol
C[BH-](C)/[NH+]=C(\C)S>>CB(C)NC(C)S  -32.7
CC/N=C(/O)CS>>CCNC(=O)CS  -15.5
CP(C)[C@H]1[C@@H]2[C@@H](C(N)=O)[C@@H]21>>CP(C)[C@H]1[C@@H]2[C@@H](C(=N)O)[C@@H]21  10.9
C[BH2-][SH+]CS(C)=O>>[CH2-][S+](O)C[SH+][BH2-]C  29.6
CN/C(N)=C(/C)C=O>>C/N=C([NH3+])\C(C)=C\[O-]  44.6
C=C(N)/C(=C/CC=S)CC>>CC/C(=C\CC=S)C(C)=N  -4.6
CC(=O)CC1N=CCO1>>C=C(O)CC1N=CCO1  11.5
CC(=O)C(=S)C#CC(C)F>>C=C(O)C(=S)C#CC(C)F  1.8
C[C@@H]1OBC[C@@H](C=O)C1=O>>CC1=C(O)C(C=O)CBO1  5.6
C=C[C@H]1[C@@H]2[C@@H](C(=O)OC)[C@H]12>>C=C[C@@H]1[C@H]2/C(=C(/O)OC)[C@@H]12  38.7